Isomers, calculated energies in kcal/mol (gas phase, no zero-point energy; best shapes found; machine-learned potential, ±0.4 kcal/mol)

| isomer | energy |
|---|---|
| NC(=O)NB=O | 0.0 |
| NC(=O)/N=B/O | 18.7 |
| NC(=O)B1NO1 | 82.0 |
| N=C(O)B1NO1 | 91.2 |
| O=C1N[B-]12[NH2+]O2 | 98.4 |

| isomer | energy |
|---|---|
| CC1(C)CN[C@H](O)[C@@]1(O)CCl | 0.0 |
| CC(C)(CN)C(O)(C=O)CCl | 9.3 |
| CC(C)(CN)[C@]1(CCl)O[C@H]1O | 27.5 |